Addition, calculated (gas phase, electronic energies; relative to separate molecules; closed-shell steps only)

barrier in kcal/mol
B.O=S=O>>BO[SH]=O  -1.0 ± 0.3
FC1(F)C2=C1C2.N/N=C(\O)CF>>N=N[C@](O)(CF)[C@]12C[C@H]1C2(F)F  4.8 ± 0.8
CC(=O)SC=N.O=C(O)C12[CH-][S+]1O2>>CC(=O)SC(N)OC(=O)C12[CH-][S+]1O2  8.0 ± 0.9
Br.O=S=O>>O=S(O)Br  23.4 ± 0.3
B.O=S=O>>BOSO  24.2 ± 0.3
CC(=O)C(F)Cl.CN1C=C1SN>>C/C(O[C@H]1[C@H](SN)N1C)=C(/F)Cl  24.6 ± 0.9
C=CO.O=S=O>>C=COS(=O)O  29.2 ± 0.5
N#CC1(F)CS1.N=C/C=N/CS>>N=C[C@H](/N=C/S)/N=C/[C@@]1(F)CS1  35.2 ± 0.8
CC(N)C#CCl.Cc1ososc1C>>CC(N)=C=C(Cl)[C@]1(C)SOSO[C@H]1C  37.9 ± 1.0
N#COC1OP1.O=c1occ(F)o1>>N#CO[C@H]1OP1O[C@@H]1OC=C(F)O1  42.6 ± 0.9
C=CC(=C)OC.O=S=O>>C=C/C(=C\S(=O)O)OC  52.1 ± 0.6
C=C(C)C(N)=O.C=C(N)CPC>>C=C(N)CPCC/C(C)=C(/N)O  58.4 ± 0.8
C=NC(C)=S.C[Si](C)(O)NS>>C/N=C(/C)SO[Si](C)(C)NS  65.0 ± 2.2
C=C(Cl)/C=C/O.CC(S)P(C)C>>C[C@H](SC[C@@H](Cl)/C=C/O)P(C)C  68.6 ± 0.9
CCC(C)Cl.N/C(=C\F)CS>>C[C@H]([C@@H](C)Cl)[C@H](F)[C-]([NH3+])CS  78.5 ± 0.8